Computed reactions, easiest found (gas phase, no zero-point energy; relative to separate molecules; products apart, ions in contact; from a machine-learned potential)

Reactant: CO[C@H](C)C[C@@H](S)N=N
Product: CO[C@H](C)C[C@@H]([S-])[NH+]=N
Barrier: 134 ± 3 kJ/mol
Reaction energy: 66 ± 3 kJ/mol

Reactant: CO[C@H](C)C[C@@H](S)N=N
Product: CO[C@H](C)C[C@H]1SN1N
Barrier: 140 ± 9 kJ/mol
Reaction energy: 50 ± 3 kJ/mol

Reactant: CO[C@H](C)C[C@@H](S)N=N
Product: COC(C)C/C=N/NS
Barrier: 219 ± 3 kJ/mol
Reaction energy: 16 ± 3 kJ/mol

Reactant: CO[C@H](C)C[C@@H](S)N=N
Product: COC(C)C/C(S)=N\N
Barrier: 276 ± 3 kJ/mol
Reaction energy: -34 ± 3 kJ/mol


Reactant: O=c1nc(F)on1Cl
Product: O=C(F)/N=C1/ON1Cl
Barrier: 123 ± 2 kJ/mol
Reaction energy: 97 ± 2 kJ/mol

Reactant: O=c1nc(F)on1Cl
Product: FC1=NC2(Cl)ON2O1
Barrier: 225 ± 2 kJ/mol
Reaction energy: 120 ± 2 kJ/mol


Reactant: CSNCS.S=C1C=CO1
Product: CSNCSSC1=CCO1
Barrier: 187 ± 3 kJ/mol
Reaction energy: -90 ± 3 kJ/mol


Reactant: CSN1[S+]2OC12[O-].NC1(S)C=C1Br
Product: Br.C#CC(=N)S.CSN1SOC1=O
Barrier: 65 ± 4 kJ/mol
Reaction energy: -21 ± 4 kJ/mol

Reactant: CSN1[S+]2OC12[O-].NC1(S)C=C1Br
Product: CSN1SO[C@]1(O)N[C@@]1(S)C=C1Br
Barrier: 157 ± 4 kJ/mol
Reaction energy: 13 ± 4 kJ/mol


Reactant: O=C1CO/C1=C(/S)Cl
Product: OC1=C(C(=S)Cl)OC1
Barrier: 59 ± 2 kJ/mol
Reaction energy: 27 ± 2 kJ/mol

Reactant: O=C1CO/C1=C(/S)Cl
Product: O=C1CO[C@]12S[C@H]2Cl
Barrier: 209 ± 9 kJ/mol
Reaction energy: 11 ± 2 kJ/mol

Reactant: O=C1CO/C1=C(/S)Cl
Product: O=C1COC1(Cl)[C]S
Barrier: 272 ± 2 kJ/mol
Reaction energy: 190 ± 2 kJ/mol

Reactant: O=C1CO/C1=C(/S)Cl
Product: OC1=CO/C1=C(/S)Cl
Barrier: 369 ± 2 kJ/mol
Reaction energy: 106 ± 2 kJ/mol


Reactant: CN/N=C(\C)N.PCS/C=C/S
Product: CNNC(C)=[NH2+].PCS/C=C/[S-]
Barrier: 4 ± 4 kJ/mol
Reaction energy: -20 ± 4 kJ/mol


Reactant: C=C(C)PC(C)N
Product: C=C(C)[P-]C(C)[NH3+]
Barrier: 187 ± 2 kJ/mol
Reaction energy: 154 ± 2 kJ/mol

Reactant: C=C(C)PC(C)N
Product: C[C@H](N)P1C[C@H]1C
Barrier: 246 ± 9 kJ/mol
Reaction energy: -13 ± 2 kJ/mol

Reactant: C=C(C)PC(C)N
Product: CC(C)=PC(C)N
Barrier: 295 ± 2 kJ/mol
Reaction energy: -3 ± 2 kJ/mol

Reactant: C=C(C)PC(C)N
Product: CC1NC(C)(C)P1
Barrier: 298 ± 2 kJ/mol
Reaction energy: 8 ± 2 kJ/mol

Reactant: C=C(C)PC(C)N
Product: C=C(C)[PH](N)=CC
Barrier: 314 ± 2 kJ/mol
Reaction energy: 76 ± 2 kJ/mol


Reactant: CC(S)OCN1C=C1C=N
Product: CC=S.N=CC1=CN1CO
Barrier: 182 ± 3 kJ/mol
Reaction energy: 71 ± 3 kJ/mol

Reactant: CC(S)OCN1C=C1C=N
Product: CC(S)OC[NH+]1C=C1[C-]=N
Barrier: 268 ± 3 kJ/mol
Reaction energy: 145 ± 3 kJ/mol

Reactant: CC(S)OCN1C=C1C=N
Product: C.N=CC1=CN1COC=S
Barrier: 385 ± 9 kJ/mol
Reaction energy: 62 ± 3 kJ/mol


Reactant: CC(Cl)C1(Br)CC1
Product: C=C(CBr)C(C)Cl
Barrier: 220 ± 9 kJ/mol
Reaction energy: -33 ± 2 kJ/mol

Reactant: CC(Cl)C1(Br)CC1
Product: C=CC1(Br)CC1.Cl
Barrier: 226 ± 2 kJ/mol
Reaction energy: 86 ± 2 kJ/mol

Reactant: CC(Cl)C1(Br)CC1
Product: C[C@H]1CC[C@@]1(Cl)Br
Barrier: 257 ± 2 kJ/mol
Reaction energy: -13 ± 2 kJ/mol

Reactant: CC(Cl)C1(Br)CC1
Product: Br.CC(Cl)=C1CC1
Barrier: 277 ± 2 kJ/mol
Reaction energy: 119 ± 2 kJ/mol

Reactant: CC(Cl)C1(Br)CC1
Product: C/C=C(/Br)C(C)Cl
Barrier: 282 ± 9 kJ/mol
Reaction energy: -26 ± 2 kJ/mol

Reactant: CC(Cl)C1(Br)CC1
Product: Br.CC(Cl)C1=CC1
Barrier: 289 ± 2 kJ/mol
Reaction energy: 188 ± 2 kJ/mol

Reactant: CC(Cl)C1(Br)CC1
Product: C=C[C@H](Br)[C@@H](C)Cl
Barrier: 293 ± 2 kJ/mol
Reaction energy: -27 ± 2 kJ/mol

Reactant: CC(Cl)C1(Br)CC1
Product: CC/C(Br)=C(\C)Cl
Barrier: 312 ± 9 kJ/mol
Reaction energy: -27 ± 2 kJ/mol

Reactant: CC(Cl)C1(Br)CC1
Product: C[C@H](Cl)[C@H]1C[C@H]1Br
Barrier: 387 ± 3 kJ/mol
Reaction energy: 2 ± 2 kJ/mol


Reactant: CC1=C(S)CC1.FSN=C=CP=S
Product: CC1=C(Sc2cps[n+]2[S-])CC1.F
Barrier: 74 ± 4 kJ/mol
Reaction energy: -152 ± 4 kJ/mol


Reactant: O=C=C(S)C#CO
Product: O=C1SC1C#CO
Barrier: 194 ± 2 kJ/mol
Reaction energy: -2 ± 2 kJ/mol

Reactant: O=C=C(S)C#CO
Product: O=C1C(O)=C=C1S
Barrier: 196 ± 2 kJ/mol
Reaction energy: 66 ± 2 kJ/mol

Reactant: O=C=C(S)C#CO
Product: O=C1SC1=C=CO
Barrier: 196 ± 2 kJ/mol
Reaction energy: -19 ± 2 kJ/mol

Reactant: O=C=C(S)C#CO
Product: O=C=C1C(O)=C1S
Barrier: 232 ± 2 kJ/mol
Reaction energy: 104 ± 2 kJ/mol

Reactant: O=C=C(S)C#CO
Product: O=C1C(=S)C=C1O
Barrier: 239 ± 9 kJ/mol
Reaction energy: -140 ± 2 kJ/mol

Reactant: O=C=C(S)C#CO
Product: O=CC1=C(S)C1=O
Barrier: 239 ± 2 kJ/mol
Reaction energy: -48 ± 2 kJ/mol


Reactant: CC(C)(Br)CCF
Product: Br.C=C(C)CCF
Barrier: 193 ± 2 kJ/mol
Reaction energy: 97 ± 2 kJ/mol

Reactant: CC(C)(Br)CCF
Product: Br.CC(C)=CCF
Barrier: 215 ± 2 kJ/mol
Reaction energy: 95 ± 2 kJ/mol

Reactant: CC(C)(Br)CCF
Product: CC(C)C(Br)CF
Barrier: 257 ± 2 kJ/mol
Reaction energy: 8 ± 2 kJ/mol

Reactant: CC(C)(Br)CCF
Product: C=CC(C)(C)Br.F
Barrier: 262 ± 2 kJ/mol
Reaction energy: 55 ± 2 kJ/mol

Reactant: CC(C)(Br)CCF
Product: CC(CBr)CCF
Barrier: 276 ± 2 kJ/mol
Reaction energy: 13 ± 2 kJ/mol

Reactant: CC(C)(Br)CCF
Product: CC1(Br)CCC1.F
Barrier: 402 ± 2 kJ/mol
Reaction energy: 69 ± 2 kJ/mol